Reactions found by calculation (gas phase, no zero-point energy; reactants and products apart; closed-shell steps only)

CC(C)C(=[S:1])[CH2:2][C:3](C)(N)[OH:4] → CC(C)C([SH:1])=[CH2:2].C[C:3](N)=[O:4] (fragmentation): broken C2–C3, O4–H5; formed S1–H5; reaction energy +4 ± 1 kcal/mol; barrier 29 ± 1 kcal/mol

CC(N)(O)CC([CH:1](C)C)=[S:2] → CC(N)(O)CC(=[C:1](C)C)[SH:2] ([1,3] hydrogen shift): broken C1–H3; formed S2–H3; reaction energy +2 ± 1 kcal/mol; barrier 63 ± 1 kcal/mol

CC(C)C(=S)C[C:1](N)([CH3:2])[OH:3] → CC(C)C(=S)C[C:1](N)=[CH2:2].[OH2:3] (loss of water): broken C1–O3, C2–H4; formed O3–H4; reaction energy +19 ± 1 kcal/mol; barrier 63 ± 1 kcal/mol

CC(C)C(=S)C[C:1](N)([CH3:2])[OH:3] → CC(C)C(=S)C[C:1](N)=[O:3].[CH4:2] (loss of methane): broken C1–C2, O3–H4; formed C2–H4; reaction energy -3 ± 1 kcal/mol; barrier 83 ± 1 kcal/mol

CNC/C=C1\CC(C)[N:1]([SH:2])[O:3]1 → CNC/C=C(\CC(C)[N:1]=[S:2])[OH:3] (rearrangement): broken N1–O3, S2–H4; formed O3–H4; reaction energy -13 ± 2 kcal/mol; barrier 41 ± 1 kcal/mol

CC1C/[C:4](=C\[CH2:3][NH:2][CH3:1])ON1S → C[C@H]1C[C@@H:4](C=[CH2:3])ON1S.[CH2:1]=[NH:2] (fragmentation): broken C1–H5, N2–C3; formed C4–H5; reaction energy +19 ± 1 kcal/mol; barrier 60 ± 1 kcal/mol

O[C:2](CCN[OH:3])=[O:1] → O[C:2]1([OH:1])CCN[O:3]1 (rearrangement): broken O3–H4; formed O1–H4, C2–O3; reaction energy +7 ± 1 kcal/mol; barrier 41 ± 1 kcal/mol

OC(=[O:1])[CH2:2][CH2:3][NH:4]O → OC([OH:1])=[CH2:2].O[N:4]=[CH2:3] (fragmentation): broken C2–C3, N4–H5; formed O1–H5; reaction energy +38 ± 1 kcal/mol; barrier 49 ± 1 kcal/mol

O=C(O)C[CH2:1][NH:2][OH:3] → O=C(O)C[CH:1]=[NH:2].[OH2:3] (loss of water): broken C1–H4, N2–O3; formed O3–H4; reaction energy -25 ± 1 kcal/mol; barrier 61 ± 1 kcal/mol

ONC[CH2:2]C(O)=[O:1] → ONC[CH:2]=C(O)[OH:1] ([1,3] hydrogen shift): broken C2–H3; formed O1–H3; reaction energy +26 ± 1 kcal/mol; barrier 74 ± 1 kcal/mol

O=[C:1]([OH:2])[CH2:3]CNO → O=[C:1]=[O:2].ONC[CH3:3] (loss of carbon dioxide): broken C1–C3, O2–H4; formed C3–H4; reaction energy -5 ± 1 kcal/mol; barrier 76 ± 1 kcal/mol

O=C(O)[CH2:1][CH2:2][NH:3][OH:4] → O=C(O)[CH2:1][NH:3][CH2:2][OH:4] (rearrangement): broken C1–C2, N3–O4; formed C1–N3, C2–O4; reaction energy -29 ± 1 kcal/mol; barrier 84 ± 1 kcal/mol

CC[C:3](OBr)=[O:4].C[CH:2](O)C(S)=[CH2:1] → CC[C:3](OBr)([CH2:1]/C(S)=[C:2](\C)O)[OH:4] (addition): broken C2–H5; formed C1–C3, H5–O4; reaction energy -10 ± 1 kcal/mol; barrier 39 ± 1 kcal/mol

CC(O)[C:2](S)=[CH2:1].C[CH2:3]C(OBr)=[O:4] → C[C@H](O)[C@@:2](S)([CH3:1])[O:4]/C(OBr)=[CH:3]/C (addition): broken C3–H5; formed C1–H5, C2–O4; reaction energy +8 ± 1 kcal/mol; barrier 41 ± 1 kcal/mol

CC(O)C(=[CH2:1])[SH:2].CCC(=O)OBr → CC(O)C([CH3:1])=[S:2].CCC(=O)OBr (hydrogen shift, carried by another molecule): broken S2–H3; formed C1–H3; reaction energy -6 ± 1 kcal/mol; barrier 46 ± 1 kcal/mol

CC(O)[C:2](S)=[CH2:1].O=C(C[CH3:3])OBr → C[C@H](O)[C@@H:2](S)[CH2:1][CH2:3]CC(=O)OBr (addition): broken C3–H4; formed C1–C3, C2–H4; reaction energy -22 ± 1 kcal/mol; barrier 89 ± 1 kcal/mol

CC(O)[C:2](S)=[CH2:1].O=C(C[CH3:3])OBr → C[C@H](O)[C@@:2](S)([CH3:1])[CH2:3]CC(=O)OBr (addition): broken C3–H4; formed C1–H4, C2–C3; reaction energy -23 ± 1 kcal/mol; barrier 93 ± 1 kcal/mol

CO/[CH:1]=C(\[SiH](C)Cl)[O:2]C → CO/[C-:1]=C(\[SiH](C)Cl)[OH+:2]C ([1,3] hydrogen shift): broken C1–H3; formed O2–H3; reaction energy +68 ± 1 kcal/mol; barrier 69 ± 1 kcal/mol

CO/[C:3]([SiH](C)Cl)=[CH:2]/O[CH3:1] → CO[C:3]1([SiH](C)Cl)[CH2:1]O[CH2:2]1 (rearrangement): broken C1–H4; formed C1–C3, C2–H4; reaction energy +6 ± 1 kcal/mol; barrier 77 ± 2 kcal/mol

CO/[C:3](=[CH:2]/[O:1]C)[SiH:4](C)Cl → CO/[CH:3]=[CH:2]\[Si:4](C)(Cl)[O:1]C (rearrangement): broken O1–C2, C3–Si4, Si4–H5; formed O1–Si4, C2–Si4, C3–H5; reaction energy -47 ± 1 kcal/mol; barrier 82 ± 1 kcal/mol

CO/C=[C:1](/O[CH3:2])[SiH:3](C)Cl → CO/C=[CH:1]/O[CH2:2][SiH:3](C)Cl (rearrangement): broken C1–Si3, C2–H4; formed C1–H4, C2–Si3; reaction energy +4 ± 1 kcal/mol; barrier 96 ± 1 kcal/mol

O=C1NO[C@H](Cl)C(=O)[C@:1]1([OH:2])[Cl:3] → O=C1NOC(Cl)C(=O)[C:1]1=[O:2].[ClH:3] (loss of hydrogen chloride): broken C1–Cl3, O2–H4; formed Cl3–H4; reaction energy +16 ± 1 kcal/mol; barrier 48 ± 1 kcal/mol

O=C1[C@@H](Cl)O[NH:2]C(=[O:1])[C@@]1(O)Cl → O=C1[C@@H](Cl)O[N:2]=C([OH:1])[C@@]1(O)Cl ([1,3] hydrogen shift): broken N2–H3; formed O1–H3; reaction energy +6 ± 1 kcal/mol; barrier 49 ± 1 kcal/mol

O=C1[C@@](O)(Cl)C(=O)[C@@H:2](Cl)O[NH:1]1 → O=C1C(O)(Cl)C([O-])=[C:2](Cl)O[NH2+:1]1 (hydrogen shift): broken C2–H3; formed N1–H3; reaction energy +55 ± 1 kcal/mol; barrier 69 ± 1 kcal/mol

O=C1[C@@](O)(Cl)C(=[O:4])[C@@H:3](Cl)[O:2][NH:1]1 → O=C(C(O)(Cl)/C(=[CH:3]\Cl)[OH:4])[N:1]=[O:2] (rearrangement): broken N1–H5, O2–C3; formed O4–H5; reaction energy +39 ± 2 kcal/mol; barrier 73 ± 1 kcal/mol

CC[C@H:1]1[C@H](C)C[C@]1(C)[N:2](C)C → CC[C-:1]1[C@H](C)C[C@]1(C)[NH+:2](C)C ([1,3] hydrogen shift): broken C1–H3; formed N2–H3; reaction energy +66 ± 1 kcal/mol; barrier 70 ± 1 kcal/mol

O=[N:1][n:2]1s[nH]os1.Oc1onc[cH:3]1 → O=[N:1][c:3]1cnoc1O.[nH]1os[nH:2]s1 (exchange): broken N1–N2, C3–H4; formed N1–C3, N2–H4; reaction energy -8 ± 1 kcal/mol; barrier 41 ± 1 kcal/mol